Calculated reactions, lowest barriers found (electronic energies, gas phase; products apart; from a machine-learned potential, ±3 kJ/mol)

reaction, reaction energy, barrier (kJ/mol)
C/C=N\CC/C=C/N>>C=CN1CCCC1N  -53  195
C/C=N\CC/C=C/N>>C[C@H]1NCC[C@@H]1C=N  -60  240
C/C=N\CC/C=C/N>>C/C=N\CCCC=N  -6  283
CC[C@H]1C[C@](C)(O)NCO1>>CCC(CC(C)=O)OCN  39  182
CC[C@H]1C[C@](C)(O)NCO1>>CCC1CC(C)=NCO1.O  49  222
CC[C@H]1C[C@](C)(O)NCO1>>C=N[C@@](C)(O)C[C@@H](O)CC  57  284
CC[C@H]1C[C@](C)(O)NCO1>>C.CCC1CC(=O)NCO1  4  352